Calculated relative energies of isomers, kcal/mol (gas phase, no zero-point energy; best shapes found; from a machine-learned potential, ±0.6 kcal/mol)

isomer,energy
C[C@@H]1O[C@@H](N)[C@@H](F)OP1,0.0
C/C=P/O[C@H](F)[C@H](N)O,3.9
C=CPO[C@H](F)[C@H](N)O,8.9
C[C@H](O)PO[C@H](F)C=N,13.5
CC(O/C(N)=C\F)PO,19.9

---

isomer,energy
BN/C(O)=C(/N)F,0.0
BN/C(F)=C(/N)O,3.3
NC(F)=C=[NH+][BH2-]O,25.8